Calculated reactions, lowest barriers found (gas phase, no zero-point energy; ±0.6 kcal/mol)

{"reactant": "CC(C)(Cl)C(=C=O)C#N", "reactions_kcal_mol": [{"product": "CC(C)=C(C#N)C(=O)Cl", "barrier": 32, "reaction_energy": -11, "type": "[1,3] shift of a group"}, {"product": "CC1(Cl)CN[C]C1=C=O", "barrier": 89, "reaction_energy": 32}]}